Loss of hydrogen fluoride: 6 computed examples (electronic energies, gas phase; products apart; closed-shell steps only; ±0.6 kcal/mol)

(reaction energy, barrier; kcal/mol)
CPCCC(O)C(=O)F → CPCCC(O)=C=O.F: 39.2, 67.8
C[C@@H]([C@H](C)C#N)[C@@H](N)F → C[C@H](C#N)[C@H](C)C=N.F: 16.3, 46.5
CC/C=C(/F)N(C)C → CCC#CN(C)C.F: 29.3, 52.6
C=C1C[C@@](O)(F)[C@@H]1Cl → C=C1CC(O)=C1Cl.F: 18.6, 60.9
C#CC(C)(F)/C(C=N)=C\C → C#CC(=C)/C(C=N)=C\C.F: 8.8, 59.1
N=CC(O)(F)CN → F.N=C=C(O)CN: 34.6, 76.9